Computed reactions and their energies (gas phase, electronic energies; relative to separate molecules; closed-shell steps only; ±0.8 kcal/mol)

reaction, reaction energy (kcal/mol)
CC#CSCC1=CC1 >> C=C1CC1C(C)=C=S  -27.5
CC#CSCC1=CC1 >> C/C=C1\SCC12C=C2  -20.0
C=CO.N#C/C=C\CCl >> N=C(/C=C\CCl)CC=O  -13.2
C=CO.N#C/C=C\CCl >> N#CCC(CCl)CC=O  -34.3
C=CO.N#C/C=C\CCl >> N#CC(CC=O)CCCl  -31.2
C=CO.N#C/C=C\CCl >> O[C@H]1C[C@@H](CCl)C=C=N1  12.5
C=CO.N#C/C=C\CCl >> O=CC/N=C/C=C\CCl  -6.6
C=CO.N#C/C=C\CCl >> O[C@H]1CN=C=C[C@H]1CCl  18.2
C=CO.N#C/C=C\CCl >> C=COC(=N)/C=C\CCl  -6.5
C=CO.N#C/C=C\CCl >> C=COC(C=C=N)CCl  11.6
C=CO.N#C/C=C\CCl >> OCCN=C=C=CCCl  22.0
C1=CCC=C1.N#C/C=C/CCl >> N#C[C@H]1[C@H](CCl)[C@H]2C=C[C@@H]1C2  -29.4
C1=CCC=C1.N#C/C=C/CCl >> ClC/C=C/C1=N[C@H]2C=C[C@@H]1C2  -6.2
C1=CCC=C1.N#C/C=C/CCl >> N#CCC(CCl)C1C=CC=C1  -25.1
C1=CCC=C1.N#C/C=C/CCl >> N#CC(CCCl)C1C=CC=C1  -24.7
C1=CCC=C1.N#C/C=C/CCl >> N#C[C@H](/C=C/Cl)[C@@H]1C=CCC1  -18.8
C1=CCC=C1.N#C/C=C/CCl >> ClCC=C=C=NC1CC=CC1  22.4
CBC.COC(=O)/C=C/C#N >> COC(=O)C(CC#N)B(C)C  -35.7
CBC.COC(=O)/C=C/C#N >> CBN=C=CC(C)C(=O)OC  -23.7
CBC.COC(=O)/C=C/C#N >> COC(=O)C(C=C=N)B(C)C  -10.2
CBC.COC(=O)/C=C/C#N >> C/[O+]=C(O)/C(=C/C#N)[BH-](C)C  23.5
C=C(C)/C=C\C#N.P >> C/C(=C/CC#N)CP  -20.7
CP(C)C.CS/C=C/C#N >> CSC(C=C=N)CP(C)C  6.7
C=C/C=C/OC.N#C/C=C\N >> C=CC[C@H](OC)[C@H](C#N)C=N  -10.1
C=C/C=C/OC.N#C/C=C\N >> C=C[C@H](COC)[C@@H](C#N)C=N  -9.2
N#C/C=C/c1cccs1.O=[O+][O-] >> N#C[C@H]1OOO[C@@H]1c1cccs1  -44.8
N#C/C=C/c1cccs1.O=[O+][O-] >> N#C/C=C/C1=C[C@H]2OOO[C@H]2S1  -37.2
N#C/C=C/c1cccs1.O=[O+][O-] >> N#C/C=C/[C@]12OOO[C@H]1C=CS2  -32.2
N#C/C=C/c1cccs1.O=[O+][O-] >> N#C/C=C/C12C=C[CH-][S+]1OOO2  4.7